Lowest calculated barriers found (gas phase, no zero-point energy; machine-learned potential)

CN1NSC1(C)Br

| product | barrier (kcal/mol) | reaction energy (kcal/mol) | kind |
|---|---|---|---|
| C[C-]1N(C)N[S+]1Br | 19.4 ± 0.6 | -6.6 ± 0.6 | [1,2] shift of a group |
| C[N+](=N)C(C)([S-])Br | 25.3 ± 2.1 | +1.5 ± 0.5 | ring opening |
| C/C(Br)=[N+](/C)N[S-] | 33.7 ± 0.6 | +20.5 ± 0.6 | ring opening |
| C=C(Br)SNNC | 71.3 ± 0.5 | +1.4 ± 0.5 |  |